Calculated relative energies of isomers, kcal/mol (gas phase, electronic energies; best shapes found)

COP(=O)(OC)OCC(=O)OCC(C)=O < COP(=O)(OC)OCC1(O)OC=C(C)O1 < COP(=O)(OC)O/C=C(\O)OCC(C)=O < COP1(O)(OC)OC1C(=O)OCC(C)=O
0.0, 16.8 ± 1.1, 24.1 ± 1.1, 44.7 ± 1.1

---

O=C1C=CCO1 < O=C1CC=CO1 < Oc1ccco1 < C=C=CC(=O)O < O=C=CCC=O < O=C=C/C=C\O < O=CC=C=CO
0.0, 2.5 ± 0.2, 12.8 ± 0.2, 20.3 ± 0.2, 23.7 ± 0.2, 29.0 ± 0.2, 44.6 ± 0.2

---

N/C(=C/C=[NH2+])C(=O)[O-] < N=C/C=C(/N)C(=O)O < NC1=CCNOC1=O < NC1=CCN2OC12O < NC(=C=O)/C=C\NO < N=C1[C@H]2CNO[C@@]12O
0.0, 5.1 ± 0.6, 39.6 ± 0.6, 58.3 ± 0.6, 77.2 ± 0.6, 91.7 ± 0.6

---

COOCC(=O)OCC=O < COOCC(=O)O/C=C/O < COOCC1(O)OC=CO1
0.0, 10.1 ± 0.5, 12.7 ± 0.5